Computed reactions, easiest found (gas phase, no zero-point energy; reactants and products apart; closed-shell steps only)

Reactions of CC(F)C#CF.SN1CCNS1
→ CC(F)C1=C(F)SN(S)CCN1: activation energy 35.5 ± 0.8 kcal/mol, ΔE = -63.7 ± 0.8 kcal/mol

Reactions of CON1CC1C(=O)F
→ C=[N+](/C=C(/[O-])F)OC: activation energy 41.2 ± 0.6 kcal/mol, ΔE = 14.0 ± 0.6 kcal/mol
→ CO/N=C/C=C(\O)F: activation energy 53.6 ± 2.1 kcal/mol, ΔE = -11.7 ± 0.6 kcal/mol
→ CO.O=C(F)C1=NC1: activation energy 61.7 ± 0.6 kcal/mol, ΔE = 0.1 ± 0.6 kcal/mol
→ CO.O=C(F)C1C=N1: activation energy 65.9 ± 0.6 kcal/mol, ΔE = -6.3 ± 0.6 kcal/mol

Reactions of CC1(N)CCCN1
→ CC(=N)CCCN: activation energy 53.0 ± 0.5 kcal/mol, ΔE = 8.0 ± 0.5 kcal/mol
→ CC1=NCCC1.N: activation energy 58.4 ± 0.5 kcal/mol, ΔE = 5.7 ± 0.5 kcal/mol
→ CC1=CCCN1.N: activation energy 67.3 ± 0.5 kcal/mol, ΔE = 13.4 ± 0.5 kcal/mol
→ CC1(N)C[CH-]C[NH2+]1: activation energy 75.7 ± 0.5 kcal/mol, ΔE = 67.4 ± 0.5 kcal/mol
→ C.NC1=NCCC1: activation energy 80.6 ± 0.5 kcal/mol, ΔE = 2.4 ± 0.5 kcal/mol